[1,3] shift of a group: 10 computed examples (gas phase, electronic energies; closed-shell steps only)

reaction energy, barrier in kcal/mol
CC1=NC(Cl)=C=NCC1 | CC1=NC(Cl)(C#N)CC1 | -51.0 ± 0.6 | 32.1 ± 2.1
COC1=C(O)C=CC1 | CC1(O)C=CCC1=O | -22.1 ± 0.3 | 45.5 ± 2.0
CCC=C=CBr | C#CC(Br)CC | +0.5 ± 0.4 | 50.8 ± 2.0
C=C=CC1CC1 | C=C1C=CCC1 | -39.1 ± 0.2 | 53.1 ± 2.0
CO/C(=N/O)C(=O)O | CN(O)C(=O)C(=O)O | -13.8 ± 0.6 | 59.6 ± 0.6
COCC=C=CB(O)O | C=C/C(=C/B(O)O)OC | -17.3 ± 0.6 | 60.2 ± 0.7
FCC#CN=S | C=C=C(F)N=S | -3.5 ± 2.0 | 63.4 ± 2.1
COCC=C=CCl | C=C/C(=C/Cl)OC | -18.0 ± 0.5 | 65.2 ± 0.5
C=C=COC | C#CCOC | +3.5 ± 0.2 | 73.0 ± 0.2
C=C=CP(C)C | C=C(C)/C=P\C | -7.4 ± 0.4 | 81.4 ± 0.5